Isomers, calculated energies in kcal/mol (gas phase, no zero-point energy; best shapes found; machine-learned potential, ±0.6 kcal/mol)

| isomer | energy |
|---|---|
| CO/C(C)=N/C(O)NC=O | 0 |
| CO/C(C)=N/C(O)=N/CO | 12 |
| CO/C(C)=N/C(O)N1CO1 | 69 |

---

| isomer | energy |
|---|---|
| C[C@@H]1C[C@H]2O[C@@H]1C[C@@H]2O | 0 |
| C[C@@H]1C=C[C@@H](O)C[C@H]1O | 2 |
| C/C=C\CC(O)CC=O | 13 |
| C[C@H](/C=C\C=O)[C@@H](C)O | 13 |
| C[C@@H]1C[C@H]2O[C@H]2C[C@H]1O | 14 |
| C=C[C@@H](C)[C@H](O)CC=O | 16 |

---

| isomer | energy |
|---|---|
| C=C=C1S[C@@H](C=C)[SiH2][C@@]1(C)N | 0 |
| C#CCC(=C)C(=S)C(C)(N)[SiH3] | 23 |
| C=C=CS[C@@]1(C=C)[SiH2][C@@]1(C)N | 35 |
| C=C=CSC(=C=C)C(C)(N)[SiH3] | 38 |

---

| isomer | energy |
|---|---|
| C/C(=C/C=O)NSCO | 0 |
| CC(/C=C\O)=N\SCO | 1 |
| CC(=C=CO)NSCO | 33 |